Loss of ketene, calculated reaction energy and barrier (gas phase, electronic energies; products apart; closed-shell steps only; ±0.6 kcal/mol)

reaction energy, barrier in kcal/mol
N=CC(=O)CF>>C=C=O.N=CF  13.4  89.0
C=CC(CC)(SC)C(=C)O>>C/C=C(/CC)SC.C=C=O  14.1  45.4
O=C=CC(O)Cl>>C=C=O.O=CCl  8.9  56.8
C=COC1(F)CC=N1>>C=C=O.FC1=NCC1  8.4  56.1
CC[C@@H](C)[C@](C)(F)C(C)=O>>C=C=O.CC[C@@H](C)[C@H](C)F  28.9  92.0
C#CO/C(N)=N/C(Cl)Cl>>C=C=O.N=C=NC(Cl)Cl  -3.8  44.0